Calculated reaction energies (gas phase, no zero-point energy; reactants and products apart; from a machine-learned potential, ±0.6 kcal/mol)

reaction, reaction energy (kcal/mol)
CC(=O)NCC(=N)c1ccccc1 >> CC1=NCC(N)(c2ccccc2)O1  3.4
CC(=O)NCC(=N)c1ccccc1 >> C/C(O)=N\CC(=N)c1ccccc1  13.5
CC(=O)NCC(=N)c1ccccc1 >> C.N=C(CN=C=O)c1ccccc1  17.8
CC(=N)S(C)(=O)=O.P >> CC(N)(P)S(C)(=O)=O  -22.3
CC(=N)S(C)(=O)=O.P >> CC(NP)S(C)(=O)=O  -23.3
CC(=N)S(C)(=O)=O.P >> CC(=N)S(C)(=O)(O)P  44.8
CC(=N)S(C)(=O)=O.P >> CC(=N)[SH](C)(=O)OP  52.5
N=CCCl.c1cc[nH]c1 >> N[C@H](CCl)[C@@H]1C=CN=C1  -3.5
N=CCCl.c1cc[nH]c1 >> N[C@H](CCl)[C@H]1C=CC=N1  -9.0
N=CCCl.c1cc[nH]c1 >> ClC[C@H]1N[C@H]2C=C[C@@H]1N2  7.0
N=CCCl.c1cc[nH]c1 >> ClC[C@H]1N[C@@H]2C=C[C@H]1N2  4.8
N=CCCl.c1cc[nH]c1 >> Cl/C=C\NC1CC=CN1  2.0
N=CCCl.c1cc[nH]c1 >> Cl/C=C/NC1CC=CN1  4.4
N=CCCl.c1cc[nH]c1 >> Cl/C=C/NC1C=CNC1  8.4
N=CCCl.c1cc[nH]c1 >> N=C(CCl)C1C=CCN1  0.1
N=CCCl.c1cc[nH]c1 >> N=C[C@H](Cl)[C@@H]1C=CCN1  2.4
N=CCCl.c1cc[nH]c1 >> ClC/C=N/C1CC=CN1  1.8
N=CCCl.c1cc[nH]c1 >> ClCCNC1C=CN=C1  6.0